[1,5] shift of a group, calculated (gas phase, electronic energies; closed-shell steps only; machine-learned potential)

(barrier, reaction energy; kJ/mol)
CN/C(=C/C=N)OC | CN/C=C\C(=O)NC | 222 ± 2 | -135 ± 2
CS/C(F)=C(C)\N=C/O | C/C(=N/C(C)O)C(F)=S | 250 ± 9 | 8 ± 3
C=C(Br)/C(Br)=C(/C)C(C)=O | CC/C(Br)=C(/Br)C(C)=C=O | 266 ± 3 | 18 ± 3
CC/C(C)=C(/F)C1=CC1 | C=C(C)/C(F)=C1/CC1C | 289 ± 3 | -65 ± 3
N#CN=C=C=C=C1CC1 | N#CC#CC1(C#N)CC1 | 291 ± 3 | -199 ± 3
CC1=NC(=O)N=C(CF)NC1 | CC1=N/C(=N/C(=N)CF)OC1 | 348 ± 9 | 51 ± 3